[1,3] hydrogen shift, calculated barrier (electronic energies, gas phase; closed-shell steps only; from a machine-learned potential)

barrier in kcal/mol
CC(=S)CCl → C=C(S)CCl: 59.9 ± 0.4
CCCC(=S)CC(=O)O → CCC/C(S)=C\C(=O)O: 51.3 ± 0.6
FC(F)(F)CC(=S)CCl → FC(F)(F)/C=C(\S)CCl: 63.2 ± 0.6
NCC(=S)CC(F)F → N/C=C(/S)CC(F)F: 52.2 ± 0.6
CS(=O)C(=S)CS(C)(=O)=O → C=S(=[OH+])=C([S-])CS(C)(=O)=O: 55.3 ± 0.7
O=CCC(=S)Cl → O=C/C=C(\S)Cl: 52.4 ± 0.4
COCC(=S)CC(C)C → COC/C(S)=C\C(C)C: 59.7 ± 0.6
CCC(=S)BO → CC/C(S)=B/O: 65.2 ± 2.1
CC(=S)N(C)C → C=C(S)N(C)C: 56.8 ± 0.4
C=CCCC(N)=S → C=CCCC(=N)S: 39.1 ± 0.5
SC1=NC2(Br)CP2C1 → S=C1CP2CC2(Br)N1: 31.2 ± 0.6
CC(=O)CC(=S)Br → C/C(O)=C\C(=S)Br: 54.5 ± 0.5
CC#CCS(=O)[O-] → C[C-]=C=CS(=O)O: 40.0 ± 0.5
CCO[C@H](F)[C@@H](N)C=O → CCO[C-](F)C([NH3+])C=O: 69.5 ± 0.6
NCCC(=S)CF → [NH3+]C/C=C(/[S-])CF: 48.7 ± 0.5